Loss of formaldehyde, calculated barrier and reaction energy (gas phase, electronic energies; reactants and products apart; closed-shell steps only; from a machine-learned potential)

(barrier, reaction energy; kJ/mol)
C=C(CO)C(=C)OC>>C=CC(=C)OC.C=O  382 ± 1  80 ± 1
C#[N+][O-].COS(=O)(=O)OC>>C#[N+][O-].C=O.COS(=O)O  407 ± 3  102 ± 3
C=[N+]=[N-].COS(=O)(=O)OCC(F)F>>C=O.COS(=O)OCC(F)F.N#N  253 ± 4  -145 ± 4
C#CC(F)(CC)C(=C)NCO>>C#CC(F)(CC)C(=C)N.C=O  210 ± 3  75 ± 3
FC1=NCSCO1>>C=O.FC1=NCS1  327 ± 2  151 ± 2
C#CC(F)(CC)C(=C)NCO>>C#CC(F)(CC)C(C)=N.C=O  160 ± 3  62 ± 3